Computed reactions, easiest found (electronic energies, gas phase; products apart; closed-shell steps only)

Start: NOC1CCCO1
→ C1=COCC1.NO: barrier 284 ± 2 kJ/mol, energy change +98 ± 2 kJ/mol
→ O=CCCC[NH2+][O-]: barrier 305 ± 2 kJ/mol, energy change +83 ± 2 kJ/mol
→ NOCCCC=O: barrier 310 ± 2 kJ/mol, energy change +30 ± 2 kJ/mol
→ N.O=C1CCCO1: barrier 334 ± 2 kJ/mol, energy change -197 ± 2 kJ/mol  (loss of ammonia)
→ C=CCC(O)ON: barrier 366 ± 2 kJ/mol, energy change +35 ± 2 kJ/mol
→ CCCC(=O)ON: barrier 374 ± 9 kJ/mol, energy change -75 ± 2 kJ/mol
→ NO/C=C\CCO: barrier 392 ± 2 kJ/mol, energy change +68 ± 2 kJ/mol